Ring opening, calculated (gas phase, electronic energies; from a machine-learned potential)

reaction energy, barrier in eV
- CN1OOC1CO → C[N+](=O)C([O-])CO: -1.32 ± 0.02, 0.44 ± 0.09
- C=C[C@H](F)[C@]1([C@@H](F)Cl)C=CO1 → C=C[C@H](F)/C(=C\C=O)[C@@H](F)Cl: -1.01 ± 0.03, 1.32 ± 0.03
- COC1(C)NO1 → CO/C(C)=[NH+]/[O-]: 0.12 ± 0.02, 1.70 ± 0.02
- CC1=C(C(=O)Cl)ON1 → CC(=N)C(=O)C(=O)Cl: -2.25 ± 0.02, 0.94 ± 0.09
- CC1=C=CN=C(C)C1 → C=C(C)/N=C\C#CC: -0.33 ± 0.02, 1.14 ± 0.02
- C#COC1=CP(C)C1C → C#COC(/C=P\C)=C\C: 0.31 ± 0.03, 1.43 ± 0.03